Calculated reactions, lowest barriers found (electronic energies, gas phase; products apart)

CC1CC(=O)OC(=O)N1C

| product | barrier (kcal/mol) | reaction energy (kcal/mol) |
|---|---|---|
| CC1CC(=O)N1C.O=C=O | 41.1 ± 0.7 | +5.7 ± 0.7 |
| CC(C=C=O)N(C)C(=O)O | 70.3 ± 0.7 | +22.4 ± 0.7 |
| C=CCC(=O)O/C(O)=N/C | 72.7 ± 0.7 | +37.0 ± 0.7 |
| CC1C=C(O)OC(=O)N1C | 73.4 ± 0.7 | +17.9 ± 0.7 |
| C=CCC(=O)OC(=O)NC | 84.0 ± 0.7 | +16.6 ± 0.7 |
| C/C=C/C(=O)O/C(O)=N/C | 86.5 ± 0.7 | +28.4 ± 0.7 |
| C/N=C(\C)CC(=O)OC=O | 89.5 ± 0.8 | +28.1 ± 0.7 |

* * *

N=C(N)CSC(F)C(=O)N=O

| product | barrier (kcal/mol) | reaction energy (kcal/mol) |
|---|---|---|
| NC1=CS[C@@H](F)[C@](O)(N=O)N1 | 21.8 ± 2.1 | -6.7 ± 2.1 |
| N[C@@]12CS[C@@H](F)C(=NO1)ON2 | 58.6 ± 2.2 | +32.6 ± 2.1 |